Calculated relative energies of isomers, kJ/mol (gas phase, no zero-point energy; best shapes found)

O=C=C(C(=O)O)C1C=N1  0
C=c1[nH]oc(=O)c1=C=O  42 ± 3
O=C=C1C(=O)ON2CC12  96 ± 3
O=C=C1C(=O)CC1N=O  165 ± 3
O=C=C1C(=O)C1CN=O  282 ± 3
O=C1ON2CC=C1C2=O  387 ± 9

COC1=C=C(C)NS1  0
COC#C/C(C)=N\S  22 ± 2
COC#C/C(C)=[NH+]\[S-]  43 ± 2
C=C(C#COC)NS  68 ± 2
COC=C=C(C)N=S  79 ± 3

CC(C)/N=C/C(N)CO  0
CC(C)N/C=C(/N)CO  28 ± 3
CC(C)N[C@H]1OC[C@H]1N  59 ± 3
CC(C)N[C@H]1N[C@@H]1CO  80 ± 3

C=NC(=C=O)C(=O)O  0
C=NOC#CC(=O)O  280 ± 2
OC1=C=C2ON2CO1  465 ± 2

CCCC(Br)c1ccco1  0
CCC/C=C1/C=CC(Br)O1  47 ± 3
CCC/C(Br)=C/C=C\C=O  66 ± 3
C[C@H]1C[C@@H](Br)[C@]12C=CCO2  90 ± 3
CCCC(Br)C=C=CC=O  124 ± 3
C[C@H]1C[C@@H](Br)C2=CC[C@H]1O2  130 ± 3
Br[C@H]1CCC[C@H]2C=C[C@H]1O2  250 ± 3

NC#CC(=O)CC(=O)NC=O  0
C=C1NC(OC(=O)C=C=N)O1  97 ± 3
C=C1NC(OC(=O)C#CN)O1  167 ± 3